Lowest calculated barriers found (gas phase, no zero-point energy; reactants and products apart; closed-shell steps only)

From CCC=C=N.C[C@H](Cl)[C@H](C)Cl
  CC[C@@H](C#N)[C@@H](C)[C@H](C)Cl.Cl   barrier 242 ± 3 kJ/mol   reaction energy -130 ± 3 kJ/mol

From C=CC(O)C(S)S
  C=CC(O)C=S.S   barrier 169 ± 2 kJ/mol   reaction energy 73 ± 2 kJ/mol
  C[C@H]1S[C@H](S)[C@@H]1O   barrier 230 ± 9 kJ/mol   reaction energy -43 ± 2 kJ/mol
  C=CC(S)C=O.S   barrier 289 ± 2 kJ/mol   reaction energy 45 ± 2 kJ/mol
  C[C@H]1O[C@@H]1C(S)S   barrier 292 ± 2 kJ/mol   reaction energy 34 ± 2 kJ/mol
  C[C@H]1O[C@H]1C(S)S   barrier 297 ± 2 kJ/mol   reaction energy 37 ± 2 kJ/mol
  C=CCO.S=CS   barrier 328 ± 2 kJ/mol   reaction energy 79 ± 2 kJ/mol

From CC1=CC2=NCCN1C2
  C=NC(=C)/C=C(/C)N=C   barrier 136 ± 3 kJ/mol   reaction energy -73 ± 3 kJ/mol
  CC1=NCC(N2CC2)=C1   barrier 162 ± 9 kJ/mol   reaction energy -127 ± 3 kJ/mol
  CC1C=C2CN1CC=N2   barrier 232 ± 3 kJ/mol   reaction energy 11 ± 3 kJ/mol
  C=C1C=C2CN1CCN2   barrier 268 ± 3 kJ/mol   reaction energy 30 ± 3 kJ/mol

From C#C[C@H]1C[C@](O)(F)[C@H]1C
  C#C[C@H]1CC(=O)[C@H]1C.F   barrier 175 ± 3 kJ/mol   reaction energy 36 ± 3 kJ/mol
  C#C[C@H]1C=C(O)[C@H]1C.F   barrier 245 ± 3 kJ/mol   reaction energy 94 ± 3 kJ/mol
  C=C1O[C@]2(F)C[C@H]1[C@@H]2C   barrier 298 ± 3 kJ/mol   reaction energy -49 ± 3 kJ/mol
  C#C[C@@H](C)[C@H](C)C(=O)F   barrier 308 ± 3 kJ/mol   reaction energy -86 ± 3 kJ/mol
  C#CC(CC)CC(=O)F   barrier 312 ± 3 kJ/mol   reaction energy -82 ± 3 kJ/mol
  C#C[C@H]1C=C(F)[C@H]1C.O   barrier 338 ± 3 kJ/mol   reaction energy 112 ± 3 kJ/mol

From C=C(S)C1=NC1=O.ClC1=NCO[C]1
  C=C(SC1OCN=C1Cl)C1=NC1=O   barrier -12 ± 4 kJ/mol   reaction energy -244 ± 4 kJ/mol

From CC1=C(F)NOC1
  CC(C=O)C(=N)F   barrier 146 ± 9 kJ/mol   reaction energy -211 ± 2 kJ/mol
  CC1=C(F)[N-][OH+]C1   barrier 235 ± 2 kJ/mol   reaction energy 185 ± 2 kJ/mol
  C=C1CON=C1F.[H][H]   barrier 365 ± 2 kJ/mol   reaction energy 83 ± 2 kJ/mol